Easiest reactions found, calculated (gas phase, electronic energies; reactants and products apart; closed-shell steps only; machine-learned potential, ±0.02 eV)

From C#N.COCN(C)C
1. CO[CH-][N+](C)(C)C=N; energy change 2.23 eV, Ea = 2.34 eV
2. [CH2-][N+](C)(C=N)COC; energy change 2.29 eV, Ea = 2.42 eV
3. C/N=C\N(C)COC; energy change -0.34 eV, Ea = 3.39 eV
4. CC#N.CN(C)CO; energy change -0.80 eV, Ea = 3.45 eV
5. COC(C=N)N(C)C; energy change -0.38 eV, Ea = 4.06 eV
6. CN(C)COCC=N; energy change -0.33 eV, Ea = 4.09 eV
7. COCN(C)CC=N; energy change -0.40 eV, Ea = 4.19 eV

* * *

From BC1(O)CC1.NC1NC(=S)O1
1. BC1(O[C@]2(S)N[C@@H](N)O2)CC1; energy change 0.11 eV, Ea = 1.75 eV

* * *

From CC(=C=CCl)C(C)C
1. C#CC(C)=C(C)C.Cl; energy change 0.58 eV, Ea = 2.23 eV
2. C#CC(=C)C(C)C.Cl; energy change 0.71 eV, Ea = 2.31 eV
3. C=CC.CC#CCCl; energy change 1.10 eV, Ea = 2.56 eV
4. CC1=C[C@H](Cl)C[C@@H]1C; energy change -1.43 eV, Ea = 4.64 eV

* * *

From C#CCCOCOC(C)=O
1. C#CCCOC=O.CC=O; energy change 0.54 eV, Ea = 2.94 eV
2. C=C=CCOCOC(C)=O; energy change -0.03 eV, Ea = 3.21 eV
3. C#CCCOCOC(=C)O; energy change 1.17 eV, Ea = 3.23 eV
4. C#CCCOCO.C=C=O; energy change 1.67 eV, Ea = 3.33 eV